Easiest reactions found, calculated (gas phase, no zero-point energy; reactants and products apart; closed-shell steps only)

From C[C@@H]1[C@@H](C)C1(N)CF

| product | barrier (kcal/mol) | reaction energy (kcal/mol) | kind |
|---|---|---|---|
| CC/C(C)=C(/N)CF | 72 ± 2 | -8 ± 1 |  |
| C[C-]1[C@@H](C)[C@]1([NH3+])CF | 73 ± 1 | +70 ± 1 | [1,3] hydrogen shift |
| C[C@@H]1[C@@H](C)C1([NH3+])[CH-]F | 77 ± 1 | +75 ± 1 | [1,3] hydrogen shift |

---

From C=NCC#CN.O=C/C=C/CS

| product | barrier (kcal/mol) | reaction energy (kcal/mol) | kind |
|---|---|---|---|
| C=NCC(=C=N)C(C=O)CCS | 27 ± 1 | -33 ± 1 | addition |

---

From BC(=C)CC=C.CC(P)CBr

| product | barrier (kcal/mol) | reaction energy (kcal/mol) | kind |
|---|---|---|---|
| BPC(C)CBr.C=CCC=C | 20 ± 1 | -2 ± 1 |  |

---

From C/C=C(/NO)C(C)=S

| product | barrier (kcal/mol) | reaction energy (kcal/mol) | kind |
|---|---|---|---|
| CC/C([NH+]=O)=C(\C)[S-] | 31 ± 1 | -12 ± 1 | [1,4] hydrogen shift |

---

From C=C=C/C(O)=C(\N)OC

| product | barrier (kcal/mol) | reaction energy (kcal/mol) | kind |
|---|---|---|---|
| C=C=CC(C)(O)C(N)=O | 40 ± 2 | -37 ± 1 | [1,3] shift of a group |
| C=C/C=C(/[O-])C(=[NH2+])OC | 75 ± 2 | -8 ± 1 | [1,4] hydrogen shift |

---

From SC/N=C1/NC1Br

| product | barrier (kcal/mol) | reaction energy (kcal/mol) | kind |
|---|---|---|---|
| C=NC(=N)C(S)Br | 28 ± 1 | -26 ± 1 |  |
| N=C/C(Br)=N/CS | 35 ± 1 | -29 ± 1 |  |
| [S-]CNC1=[NH+]C1Br | 39 ± 1 | +33 ± 1 | [1,3] hydrogen shift |
| N=C(CBr)/N=C/S | 46 ± 2 | -35 ± 1 |  |
| Br.SC/N=C1C=N\1 | 48 ± 1 | +25 ± 1 | loss of hydrogen bromide |